Isomers by computed energy, kcal/mol (electronic energies, gas phase; best shapes found)

isomer,energy
C=N[C@]1(N)CCCN[C@@H]1C=O,0.0
C=N[C@@]1(CC)NCN[C@@H]1C=O,8.1 ± 0.8
C=NC(N)(CC)C1=NCOC1,8.2 ± 0.8
C=N[C@H](C=O)[C@@](N)(CC)N=C,19.6 ± 0.8
C=N/C=C\OC/N=C(/N)CC,21.6 ± 0.8

isomer,energy
C/C=C(\S)CC(=O)NC,0.0
C=C(S)/C(C)=C(/O)NC,26.1 ± 0.6
CNC(C)(O)C(C)=C=S,29.8 ± 0.6
CNC1(O)CC(S)=C1C,31.9 ± 0.6

isomer,energy
CCC[C@H]1CCO[C@@H]1N,0.0
N[C@H]1CCC[C@@H]1CCO,1.8 ± 0.6
CCCCCCOC=N,7.4 ± 0.6
CCCC(C=N)CCO,11.2 ± 0.6
CCCC1CCONC1,36.0 ± 0.6
OCCC1[CH-][NH2+]CCC1,63.7 ± 0.7

isomer,energy
CBSC(C)P(C)C,0.0
C[BH2-]/[S+]=C(/C)P(C)C,35.6 ± 0.6
C[BH2-][S+]1CC1P(C)C,36.4 ± 0.6

isomer,energy
OP1C(F)N1S,0.0
OP/C(F)=N\S,1.4 ± 2.0
OP1C(F)[NH+]1[S-],10.5 ± 2.0
OPC(F)N=S,19.9 ± 2.0
[O-]PC(F)N=[SH+],26.7 ± 2.1

isomer,energy
COCC(C)=C=N,0.0
COC1C(C)=C1N,18.0 ± 0.5
COC1(C)C=C1N,18.2 ± 0.5